Isomers by computed energy, kJ/mol (gas phase, no zero-point energy; best shapes found)

C=C1SSC=C1OC < CO/C(C=S)=C1\CS1 < C=[O+][C-]1CSSC1=C
0, 110 ± 2, 196 ± 2

---

O=C(CCS)C(O)=C=CBr < O/C(C#CBr)=C(/O)CCS < OC(=C=CBr)[C@]1(O)C[C@@H]1S
0, 78 ± 3, 106 ± 3

---

CC(=S)N(CN)CC(=N)CS < CC1(NCN)C/C(=C/S)NS1 < C/C(=N\CN)SNC1(C)CS1 < C=C(CS)NS/C(C)=N/CN < C=C(CS)NSC(=C)[N-]C[NH3+]
0, 57 ± 3, 68 ± 3, 85 ± 3, 236 ± 3

---

CC1N=CC(C)(C)S1 < C[C@H]1C=N[C@@H](C)SC1 < CC(=S)/N=C\C(C)C < C/C=N/C=C(/C)CS < C/C=N/CC(C)C=S < C=CSCC(C)C=N
0, 21 ± 2, 53 ± 2, 72 ± 2, 94 ± 2, 99 ± 2

---

ONC1(Br)CCC=N1 < BrOC1N=CCCN1 < [O-][NH+](Br)C1CCC=N1 < BrONC1CCC=N1
0, 30 ± 2, 97 ± 2, 125 ± 2

---

CB(N)C(=O)C(Br)CN < CB(N)[C@]1(O)NC[C@H]1Br < CB(N)C1(O)[NH2+]C[C-]1Br
0, 58 ± 3, 290 ± 3

---

C/C(O)=C/C1=CCSS1 < C=C(O)/C=C1/CCSS1 < O=C1C[C@H]1[C@@H]1CCSS1 < C/C(O)=C\[C@]12C[C@H]1SS2
0, 15 ± 3, 98 ± 3, 122 ± 3

---

CC1C=CCOC1 < C=CCC(C)C=O < C1C[C@H]2C[C@H]2CO1 < C=C(C)/C=C\CO
0, 6 ± 1, 38 ± 1, 46 ± 1

---

C[C@H]1CC[C@@](C)(N)[C@H](C)C1 < C=CC(C)(N)CCC(C)C < C/C=C\C(C)CC[C-](C)[NH3+]
0, 94 ± 3, 361 ± 3

---

CC1(Cl)OCCCC1=O < CC1(Cl)OCCC=C1O < C=CCC(=O)C(C)(O)Cl < C/C(Cl)=C(/O)CCC=O < C/C(Cl)=C(\O)CCC=O < C[C@]1(Cl)OC[C@@H]2C[C@@]21O
0, 36 ± 3, 44 ± 3, 50 ± 3, 51 ± 3, 71 ± 3